Lowest calculated barriers found (gas phase, electronic energies; products apart; machine-learned potential)

NOC#CC=C(O)O
- NC(=C=O)C=C(O)O: barrier 11.6 ± 2.1 kcal/mol   ΔE -64.7 ± 0.6 kcal/mol  ([1,3] shift of a group)
- NOC#CC=C=O.O: barrier 51.6 ± 0.6 kcal/mol   ΔE 17.7 ± 0.6 kcal/mol  (loss of water)

C=NCC(O)(S)Cl
- O=C(S)CNCCl: barrier 22.4 ± 0.5 kcal/mol   ΔE -16.9 ± 0.5 kcal/mol
- C=NCC(=O)S.Cl: barrier 23.7 ± 0.5 kcal/mol   ΔE 1.5 ± 0.5 kcal/mol  (loss of hydrogen chloride)
- C=NCC(O)=S.Cl: barrier 25.5 ± 0.5 kcal/mol   ΔE 4.8 ± 0.5 kcal/mol  (loss of hydrogen chloride)
- C=N/C=C(\O)S.Cl: barrier 32.2 ± 0.5 kcal/mol   ΔE 11.2 ± 0.5 kcal/mol  (loss of hydrogen chloride)
- C=NCC(=S)Cl.O: barrier 41.5 ± 0.5 kcal/mol   ΔE 14.0 ± 0.5 kcal/mol  (loss of water)
- C=NCC(=O)Cl.S: barrier 49.9 ± 0.5 kcal/mol   ΔE 5.8 ± 0.5 kcal/mol  (loss of hydrogen sulfide)
- C=NC.O=C(S)Cl: barrier 54.0 ± 0.5 kcal/mol   ΔE 6.4 ± 0.5 kcal/mol